Computed barriers for different R in [R]COCOC (loss of methane) (gas phase, electronic energies; closed-shell steps only; lowest routes found; from a machine-learned potential)

R = hydroxy: COCOCO → C.O=COCO

barrier, eV
COCOCc1ccc(F)cc1 → C.O=COCc1ccc(F)cc1: 3.83 ± 0.09
CCOCOC → C.CCOC=O: 3.84 ± 0.09
C=CCOCOC → C.C=CCOC=O: 3.86 ± 0.09
COCOCOC(F)(F)F → C.O=COCOC(F)(F)F: 3.87 ± 0.09
COCOC → C.COC=O: 3.88 ± 0.09
COCOCc1ccncc1 → C.O=COCc1ccncc1: 3.88 ± 0.09
COCOCBr → C.O=COCBr: 3.89 ± 0.09
COCOCCc1ccccc1 → C.O=COCCc1ccccc1: 3.89 ± 0.09
COCOCO → C.O=COCO: 3.89 ± 0.09
COCOCc1ccc(Cl)cc1 → C.O=COCc1ccc(Cl)cc1: 3.92 ± 0.09
COCOC[Si](C)(C)C → C.C[Si](C)(C)COC=O: 3.97 ± 0.09
COCOCN(C)C → C.CN(C)COC=O: 3.98 ± 0.09
COCOCOC → C.COCOC=O: 3.99 ± 0.09